Calculated reactions and barriers (electronic energies, gas phase; products apart; closed-shell steps only; ±1.6 kJ/mol)

CCC[CH:1](C)[S:2][NH:3]C → CCC[C:1](C)=[S:2].C[NH2:3] (loss of methylamine): broken C1–H4, S2–N3; formed N3–H4; activation energy 245 kJ/mol   energy change +39 kJ/mol

CCC[CH:1](C)[S:2][NH:3]C → CCC[CH:1](C)[NH+:3](C)[S-:2] ([1,2] shift of a group): broken C1–S2; formed C1–N3; activation energy 314 kJ/mol   energy change +51 kJ/mol

* * *

C=C(OC)[C:1]1(O)[O:2][CH2:3][O:4]1 → C=C(OC)[C:1](O)=[O:2].[CH2:3]=[O:4] (retro-[2+2] cycloaddition): broken C1–O4, O2–C3; activation energy 132 kJ/mol   energy change -39 kJ/mol

C=C(OC)[C:1]1([OH:2])OC[O:3]1 → C=C(OC)[C:1](OC[OH:3])=[O:2] (rearrangement): broken C1–O3, O2–H4; formed O3–H4; activation energy 199 kJ/mol   energy change -110 kJ/mol

CO[C:2](=[CH2:1])[C:3]1([OH:4])OC[O:5]1 → CO[C:2]1([CH3:1])[C:3](=[O:4])OC[O:5]1 (rearrangement): broken C3–O5, O4–H6; formed C1–H6, C2–O5; activation energy 212 kJ/mol   energy change -148 kJ/mol